Substituent effects on [R]CC(=O)O with hydrogen bromide, computed (electronic energies, gas phase; reactants and products apart; closed-shell steps only; lowest routes found; from a machine-learned potential, ±0.6 kcal/mol)

R = mercapto: Br.O=C(O)CS → CS.O=C(O)Br

barrier, reaction energy (kcal/mol)
R = mercapto, 68.0, +6.6
R = allyl, 69.5, +9.0
R = tert-butyl, 70.5, +7.7
R = 2-hydroxyethyl, 70.8, +10.3
R = methyl, 73.0, +9.1